Calculated reactions (electronic energies, gas phase; relative to separate molecules; closed-shell steps only; from a machine-learned potential)

product, barrier (eV)

Start: C=C=C=NSS.CS/C(C)=N/O
CSC(C)(N=O)C(C)=C=NSS	1.33 ± 0.04  (addition)
CSC(C)(CC=C=NSS)N=O	1.52 ± 0.04  (addition)
CS/C(C)=N/OCC=C=NSS	1.87 ± 0.04  (addition)

* * *

Start: C=C(C)[C@]1(C)CC[C@H](O)C1=C
C=C1[C@@H]2CC[C@@]1(C)C(C)(C)O2	2.40 ± 0.02
C=C1[C@@H]2CC[C@@]1(C)[C@H](C)CO2	3.32 ± 0.02
C=C1[C@@H]2CC[C@@]1(C)[C@@H](C)CO2	3.53 ± 0.02
C=CC(C)(CCC=O)C(=C)C	3.70 ± 0.02

* * *

Start: C[C@H]1CS[C@@]2(N)C[C@@H]12
C[C@H]1CSC(=N)[C@H]1C	2.07 ± 0.09
CC1CCC(=N)SC1	3.64 ± 0.02